Computed reactant, transition state and product (gas phase, no zero-point energy; machine-learned potential, ±1.5 kJ/mol)

S=C=CCCl → C=CC(=S)Cl ([1,3] shift of a group)

Reactant (Å):
S 1.81 1.73 -1.66
C 1.09 0.94 -0.53
C 0.46 0.27 0.40
C -0.79 -0.48 0.11
Cl -0.53 -2.26 0.21
H 0.86 0.25 1.41
H -1.16 -0.28 -0.89
H -1.57 -0.26 0.84

Transition state (Å), 172 kJ/mol above it:
S 2.09 1.03 -1.60
C 1.01 0.58 -0.62
C 0.22 0.46 0.50
C -0.96 -0.24 0.46
Cl 0.11 -1.85 -1.20
H 0.64 0.83 1.43
H -1.53 -0.33 -0.45
H -1.42 -0.55 1.38

Product (Å), at -29 kJ/mol:
S 2.28 0.86 -1.18
C 0.90 0.10 -0.83
C 0.14 0.33 0.39
C -1.01 -0.28 0.71
Cl 0.23 -1.08 -1.93
H 0.58 1.06 1.04
H -1.46 -1.02 0.06
H -1.51 -0.05 1.64

Changing bonds at start, saddle and product (Å; atoms numbered as listed): C4-Cl5 1.80, 2.54, 3.02; C2-Cl5 3.66, 2.66, 1.74